Calculated reactions (gas phase, no zero-point energy; closed-shell steps only)

**C=NC[C@H](C)[C@@](C)(Cl)C=N**
  C=NCC(C)C(=C)C=N.Cl   barrier 2.46 ± 0.03 eV  (loss of hydrogen chloride)
  C=CC(C)(Cl)C=N.C=NC   barrier 2.58 ± 0.03 eV
  C=NCC(C)C(C)=C=N.Cl   barrier 2.88 ± 0.03 eV  (loss of hydrogen chloride)
  C[C@](Cl)(C=N)[C@H]1CCNC1   barrier 3.20 ± 0.09 eV
  C=N/C=C\C.CC(Cl)C=N   barrier 4.17 ± 0.03 eV